Easiest calculated reactions found for O=C1C=C(c2ccccc2)C(=O)O1, by partner (electronic energies, gas phase; relative to separate molecules; from a machine-learned potential, ±5 kJ/mol)

barrier and reaction energy in kJ/mol
hydrogen cyanide → O=C1OC(=O)[C@H]2C=N[C@H]3C=CC=CC3=C12   142   +30
formic acid → O=CO[C@H]1C(=O)OC(=O)[C@@H]1c1ccccc1   157   -15
diazomethane → O=C1OC(=O)[C@]2(c3ccccc3)N=NC[C@H]12   30   -119
pyrrole → O=C1OC(=O)[C@@]2(c3ccccc3)[C@H]3C=C[C@H](N3)[C@@H]12   70   -1
formonitrile oxide → O=C1OC(=O)[C@]2(c3ccccc3)C=NO[C@H]12   53   -140